Computed reactant, transition state and product (electronic energies, gas phase; from a machine-learned potential, ±0.3 kcal/mol)

OC[SiH](O)O → [O-][SiH]([OH2+])CO ([1,3] hydrogen shift)

11
reactant, positions in Å
O -0.72 0.60 1.69
C 0.46 0.59 0.84
Si -0.05 -0.12 -0.82
O -0.86 -1.50 -0.50
O 1.19 -0.46 -1.81
H -1.23 1.38 1.48
H 0.91 1.58 0.78
H 1.18 -0.06 1.34
H -0.88 0.86 -1.53
H -1.32 -1.51 0.35
H 1.66 -1.29 -1.68

11
transition state, 52.5 kcal/mol above the reactant
O -0.82 0.49 1.57
C 0.41 0.77 0.86
Si 0.22 0.18 -0.91
O -0.44 -1.51 -0.70
O 1.38 -0.49 -1.71
H -1.48 1.13 1.29
H 0.69 1.82 0.95
H 1.19 0.19 1.36
H -0.87 0.94 -1.56
H -0.47 -1.87 0.19
H 0.54 -1.60 -1.22

11
product, +43.9 kcal/mol relative to the reactant
O -0.57 -0.09 1.41
C 0.31 0.84 0.71
Si 0.43 0.25 -1.10
O -0.72 -1.21 -0.80
O 1.71 -0.39 -1.62
H -0.54 0.08 2.36
H -0.10 1.85 0.80
H 1.30 0.82 1.16
H -0.46 1.09 -1.93
H -0.88 -1.20 0.17
H -0.15 -1.96 -1.03

Bond lengths, start to saddle to product (Å; atoms in order): O5-H11 0.96, 1.48, 2.51; O4-H11 2.79, 1.11, 0.97


CCO.[Br-] → CCBr.[OH-] (substitution at carbon)

10
reactant, positions in Å
C 0.18 -0.30 0.37
O 1.53 -0.39 0.85
C 0.21 0.21 -1.05
H -0.30 -1.28 0.40
H -0.42 0.37 0.98
H 1.47 -0.48 1.80
H 0.76 -0.47 -1.70
H -0.81 0.32 -1.41
H 0.69 1.19 -1.09
Br -3.17 1.11 0.79

10
transition state, 51.5 kcal/mol above the reactant
C -0.39 0.08 0.42
O 1.63 -1.00 0.57
C -0.04 0.41 -1.00
H -0.69 -0.92 0.65
H 0.09 0.62 1.21
H 1.78 -1.39 1.44
H 0.94 -0.03 -1.18
H -0.77 -0.00 -1.69
H -0.01 1.49 -1.15
Br -2.40 1.02 0.67

10
product, +49.1 kcal/mol relative to the reactant
C -0.66 0.21 0.44
O 1.74 -1.07 0.60
C -0.11 0.43 -0.94
H -0.83 -0.83 0.67
H -0.05 0.65 1.21
H 2.39 -1.58 1.10
H 0.87 -0.07 -0.91
H -0.75 -0.02 -1.70
H 0.01 1.49 -1.16
Br -2.46 1.08 0.63

Bond lengths, start to saddle to product (Å; atoms in order): C1-O2 1.44, 2.30, 2.73; C1-Br10 3.66, 2.23, 2.01


CC(=O)COC(=S)CC#N → CC(=O)CSC(=O)CC#N ([1,3] shift of a group)

17
reactant, positions in Å
C 0.27 -0.91 2.56
C -0.37 -0.50 1.25
S -1.70 -1.19 0.64
O 0.35 0.48 0.70
C -0.04 0.92 -0.59
C 0.65 0.23 3.39
N 0.93 1.13 4.06
C 0.33 -0.09 -1.67
C -0.27 0.18 -3.02
O 1.07 -1.01 -1.43
H -0.41 -1.56 3.10
H 1.17 -1.48 2.32
H -1.11 1.12 -0.62
H 0.51 1.85 -0.76
H -1.34 0.01 -2.96
H 0.16 -0.49 -3.75
H -0.11 1.22 -3.31

17
transition state, 52.7 kcal/mol above the reactant
C 0.52 -0.88 2.73
C -0.18 -0.40 1.47
S -1.61 -1.10 0.98
O 0.37 0.50 0.80
C -0.89 0.59 -0.79
C 1.23 0.19 3.42
N 1.78 1.04 3.98
C -0.05 -0.18 -1.77
C -0.03 0.44 -3.15
O 0.54 -1.20 -1.50
H -0.18 -1.35 3.42
H 1.24 -1.64 2.42
H -1.95 0.48 -0.95
H -0.61 1.63 -0.70
H -1.03 0.44 -3.57
H 0.64 -0.13 -3.78
H 0.31 1.48 -3.09

17
product, -12.5 kcal/mol relative to the reactant
C 0.70 -0.53 2.63
C 0.18 -0.03 1.29
S -1.36 -0.75 0.84
O 0.78 0.76 0.60
C -1.44 -0.04 -0.80
C 1.54 0.46 3.30
N 2.19 1.24 3.85
C -0.32 -0.51 -1.73
C -0.00 0.42 -2.86
O 0.25 -1.56 -1.55
H -0.12 -0.82 3.28
H 1.29 -1.42 2.43
H -2.40 -0.35 -1.23
H -1.44 1.05 -0.73
H -0.92 0.76 -3.35
H 0.65 -0.07 -3.58
H 0.50 1.30 -2.45

Changing bonds at start, saddle and product (Å; atoms numbered as listed): O4-C5 1.42, 2.03, 2.75; S3-C5 2.95, 2.56, 1.79